Calculated barriers for different R in [R]CC(N)(O)CC#N (loss of water) (electronic energies, gas phase; closed-shell steps only; lowest routes found; ±0.03 eV)

R = propynyl: CC#CCC(N)(O)CC#N → CC#CCC(=N)CC#N.O

barrier, eV
C[Si](C)(C)CC(N)(O)CC#N → C[Si](C)(C)CC(=N)CC#N.O: 2.11
CC(N)(O)CC#N → CC(=N)CC#N.O: 2.50
CC#CCC(N)(O)CC#N → CC#CCC(=N)CC#N.O: 2.58
N#CCC(N)(O)CC(=O)O → N#CCC(=N)CC(=O)O.O: 2.59
N#CCCC(N)(O)CC#N → N#CCCC(=N)CC#N.O: 2.53